Calculated reactions, lowest barriers found (gas phase, no zero-point energy; relative to separate molecules; products apart, ions in contact; closed-shell steps only; machine-learned potential)

{"reactant": "C[C@@H]1N(C)[C@@]1(N)S", "reactions_kcal_mol": [{"product": "CNC(C)C(N)=S", "barrier": 27.4, "reaction_energy": -27.9, "error": 0.5}, {"product": "CCN(C)C(N)=S", "barrier": 52.2, "reaction_energy": -33.1, "error": 0.5}]}

---

{"reactant": "C[C@@H](N)[C@@]1(C)C[C@H]1Cl", "reactions_kcal_mol": [{"product": "C/C(N)=C(/C)C(C)Cl", "barrier": 67.7, "reaction_energy": -13.6, "error": 2.1}, {"product": "CC=N.C[C@@H]1C[C@H]1Cl", "barrier": 103.0, "reaction_energy": 21.2, "error": 0.6}]}

---

{"reactant": "NC(=O)C/C(CCO)=N/O", "reactions_kcal_mol": [{"product": "N=C(O)C/C(CCO)=N/O", "barrier": 48.0, "reaction_energy": 13.1, "error": 0.7, "type": "[1,3] hydrogen shift"}, {"product": "C=C(CCO)NO.N=C=O", "barrier": 52.3, "reaction_energy": 31.6, "error": 0.7, "type": "loss of isocyanic acid"}, {"product": "C=C(CC(N)=O)NO.C=O", "barrier": 53.0, "reaction_energy": 34.7, "error": 0.7, "type": "loss of formaldehyde"}, {"product": "C=C/C(CC(N)=O)=N\\O.O", "barrier": 71.3, "reaction_energy": 11.1, "error": 0.7, "type": "loss of water"}, {"product": "C=C(CC(N)=O)N=O.CO", "barrier": 79.2, "reaction_energy": 42.0, "error": 0.7, "type": "loss of methanol"}]}

---

{"reactant": "O/N=C\\CS", "reactions_kcal_mol": [{"product": "C=CN=O.S", "barrier": 52.2, "reaction_energy": 34.1, "error": 0.4, "type": "loss of hydrogen sulfide"}, {"product": "[O-]/[NH+]=C\\CS", "barrier": 56.8, "reaction_energy": 8.6, "error": 0.3, "type": "[1,2] hydrogen shift"}, {"product": "ONC1CS1", "barrier": 64.3, "reaction_energy": 9.9, "error": 0.4}, {"product": "O=N/C=C/S.[H][H]", "barrier": 74.0, "reaction_energy": 46.2, "error": 0.4, "type": "loss of hydrogen"}, {"product": "C#N.C=[SH+].[OH-]", "barrier": 82.5, "reaction_energy": 72.1, "error": 2.0}, {"product": "N=C(O)CS", "barrier": 92.5, "reaction_energy": -41.1, "error": 0.4}, {"product": "C1=NOSC1.[H][H]", "barrier": 93.2, "reaction_energy": 36.1, "error": 0.3, "type": "loss of hydrogen"}]}

---

{"reactant": "NO[C@@]1(O)OCC[C@@H]1N", "reactions_kcal_mol": [{"product": "NOC(=O)C(N)CCO", "barrier": 38.9, "reaction_energy": -2.0, "error": 0.6}, {"product": "NC1CCOC1=O.NO", "barrier": 43.9, "reaction_energy": 4.5, "error": 0.6}, {"product": "NO/C(O)=C(\\N)CCO", "barrier": 80.7, "reaction_energy": 18.8, "error": 0.7}, {"product": "C=CC(N)C(O)(O)ON", "barrier": 84.8, "reaction_energy": 7.3, "error": 0.6}]}

---

{"reactant": "C=C/C(Cc1ccc(N)cc1)=N\\O", "reactions_kcal_mol": [{"product": "NC1=C[C@@H]2C3=C[C@H]1C[C@H]2/C(=N\\O)C3", "barrier": 56.2, "reaction_energy": 29.0, "error": 0.9}]}

---

{"reactant": "CC[C@@]1(C)C[C@]1(C)C(N)=O", "reactions_kcal_mol": [{"product": "C=C(CC)C/C(C)=C(/N)O", "barrier": 43.1, "reaction_energy": 17.8, "error": 0.7}, {"product": "CC[C@@]1(C)C[C@]1(C)C(=N)O", "barrier": 46.1, "reaction_energy": 11.9, "error": 0.7, "type": "[1,3] hydrogen shift"}, {"product": "CC[C@@H](C)C[C@]1(C)OC1=N", "barrier": 68.0, "reaction_energy": 28.3, "error": 0.7}, {"product": "C=C(CC)CC(C)C(N)=O", "barrier": 78.1, "reaction_energy": -4.8, "error": 0.7}]}

---

{"reactant": "CP(C)C/C(=N/O)OC(F)(F)F", "reactions_kcal_mol": [{"product": "CP(C)CC#[N+][O-].OC(F)(F)F", "barrier": 39.4, "reaction_energy": 18.3, "error": 0.8}, {"product": "C=C(NO)OC(F)(F)F.C=PC", "barrier": 52.6, "reaction_energy": 43.5, "error": 0.8}, {"product": "CP(C)C/C(F)=N/O.O=C(F)F", "barrier": 59.4, "reaction_energy": 6.3, "error": 0.8}, {"product": "CP(C)/C=C(\\NO)OC(F)(F)F", "barrier": 63.7, "reaction_energy": 9.6, "error": 0.8, "type": "[1,3] hydrogen shift"}, {"product": "CP(C)C=C=NO.OC(F)(F)F", "barrier": 64.0, "reaction_energy": 26.1, "error": 0.8}]}

---

{"reactant": "C/C(F)=C(\\Br)CCO", "reactions_kcal_mol": [{"product": "C=C(Br)C(C)F.C=O", "barrier": 50.7, "reaction_energy": 20.9, "error": 0.6, "type": "loss of formaldehyde"}, {"product": "C[C@@]1(F)OCC[C@@H]1Br", "barrier": 67.8, "reaction_energy": -19.9, "error": 0.6}, {"product": "C=C/C(Br)=C(/C)F.O", "barrier": 69.6, "reaction_energy": 9.7, "error": 0.6, "type": "loss of water"}, {"product": "Br.CC(F)=C=CCO", "barrier": 72.5, "reaction_energy": 34.7, "error": 0.6, "type": "loss of hydrogen bromide"}, {"product": "C=C=C(Br)CCO.F", "barrier": 75.1, "reaction_energy": 28.5, "error": 0.6, "type": "loss of hydrogen fluoride"}, {"product": "C[C@@H](F)[C@]1(Br)CCO1", "barrier": 80.1, "reaction_energy": 4.3, "error": 0.6}, {"product": "C/C(F)=C(/C)Br.C=O", "barrier": 93.2, "reaction_energy": 18.5, "error": 0.6, "type": "loss of formaldehyde"}]}

---

{"reactant": "CSC(=O)/C(ON)=C(\\C)Cl", "reactions_kcal_mol": [{"product": "C=S.CC(Cl)C(=C=O)ON", "barrier": 62.9, "reaction_energy": 48.0, "error": 0.7}]}

---

{"reactant": "C=CCC1(C)CCN1", "reactions_kcal_mol": [{"product": "C=CC.CC1=NCC1", "barrier": 48.8, "reaction_energy": 16.2, "error": 0.6, "type": "loss of propene"}, {"product": "C=C.C=CCC(C)=N", "barrier": 59.2, "reaction_energy": 10.4, "error": 2.1, "type": "retro-[2+2] cycloaddition"}, {"product": "C=CCC(=C)C.C=N", "barrier": 61.3, "reaction_energy": 15.7, "error": 2.1, "type": "retro-[2+2] cycloaddition"}, {"product": "C=C1CCN1.C=CC", "barrier": 62.7, "reaction_energy": 22.4, "error": 0.6, "type": "loss of propene"}, {"product": "C[C@@H]1C[C@@]2(C)CCN12", "barrier": 71.2, "reaction_energy": 5.5, "error": 0.6}, {"product": "CC12CCCN1CC2", "barrier": 94.3, "reaction_energy": -14.1, "error": 0.6}]}

---

{"reactant": "CB/C=C(\\N)O.N=CCC(N)Br", "reactions_kcal_mol": [{"product": "C[BH-]1[NH2+]C(Br)CC(N)C1C(N)=O", "barrier": 4.9, "reaction_energy": -53.7, "error": 0.8}, {"product": "CBCC(N)=O.N=CCC(N)Br", "barrier": 25.4, "reaction_energy": -8.2, "error": 0.8}]}